Isomers, calculated energies in kcal/mol (gas phase, no zero-point energy; best shapes found; from a machine-learned potential, ±0.6 kcal/mol)

| isomer | energy |
|---|---|
| C=CC(O)(Cl)C(O)=S | 0.0 |
| O=C(S)/C(Cl)=C/CO | 2.2 |
| OC/C=C(\Cl)C(O)=S | 4.2 |
| O=C1SC1(Cl)CCO | 9.8 |

| isomer | energy |
|---|---|
| CC(C=S)CC(N)=O | 0.0 |
| C[C@@H]1C[C@H](N)OC1=S | 0.1 |
| CC(CC=O)C(N)=S | 3.1 |
| CC(CC=N)C(=O)S | 9.3 |
| CC(CC=N)C(O)=S | 11.3 |

| isomer | energy |
|---|---|
| CC(=C=O)/C=C/C(=O)C(C)C | 0.0 |
| CC(=C=O)/C=C\C(=O)C(C)C | 5.1 |
| CC(=C=CC(=O)C(C)C)C=O | 13.1 |
| C#C/C(C)=C\OC(=O)C(C)C | 16.1 |

| isomer | energy |
|---|---|
| C=NC(C)(C)CBr | 0.0 |
| C=C(CBr)CNC | 7.0 |
| CN1CC1(C)CBr | 14.8 |
| C=[N+](C)[C-](C)CBr | 29.0 |

| isomer | energy |
|---|---|
| O=C/C=N/Br | 0.0 |
| BrC1C=NO1 | 31.2 |
| BrN1C=CO1 | 60.0 |

| isomer | energy |
|---|---|
| O=C(O)C1=CCOC1Cl | 0.0 |
| O=C(Cl)C1=COCC1O | 8.0 |
| O=C1O[C@H]2CO[C@@H](Cl)[C@@H]12 | 13.1 |
| O=C=C1[C@H](Cl)OC[C@@H]1O | 26.6 |
| O=C=CC(Cl)OCC=O | 36.4 |
| O=CCOC(Cl)C#CO | 68.1 |